Calculated reactions and barriers (gas phase, no zero-point energy; relative to separate molecules; products apart, ions in contact; closed-shell steps only)

reactant: CC(C)(P)C(N)[N:2]([CH3:1])[OH:3]
product: CC(C)(P)C(N)[N:2]=[CH2:1].[OH2:3]
bonds: broken C1–H4, N2–O3; formed O3–H4
barrier: 62 ± 1 kcal/mol
reaction energy: -21 ± 1 kcal/mol

reactant: CC(C)(P)[CH:3](N)[N:1](C)[OH:2]
product: CC(C)(P)/[C:3](N)=[N:1]/C.[OH2:2]
bonds: broken N1–O2, C3–H4; formed O2–H4
barrier: 65 ± 1 kcal/mol
reaction energy: -33 ± 1 kcal/mol

reactant: CC(C)(P)[CH:3](N)[N:1](C)[OH:2]
product: CC(C)(P)[CH2:3]N.C[N:1]=[O:2]
bonds: broken N1–C3, O2–H4; formed C3–H4
barrier: 96 ± 1 kcal/mol
reaction energy: 26 ± 1 kcal/mol

* * *

reactant: FC(F)=[C:2]=[CH2:1].OC[C:4]#C[OH:3]
product: OC[C:4](=C=[O:3])[CH2:1][CH:2]=C(F)F
bonds: broken O3–H5; formed C1–C4, C2–H5
barrier: 11 ± 1 kcal/mol
reaction energy: -75 ± 1 kcal/mol

reactant: C=[C:1]=[C:2](F)F.OC[C:4]#C[OH:3]
product: C=[CH:1][C:2](F)(F)[C:4](=C=[O:3])CO
bonds: broken O3–H5; formed C1–H5, C2–C4
barrier: 16 ± 1 kcal/mol
reaction energy: -80 ± 1 kcal/mol

reactant: FC(F)=[C:2]=[CH2:1].O[C:3]#C[CH2:4]O
product: O[C:3](=C=[CH:4]O)[CH2:1][CH:2]=C(F)F
bonds: broken C4–H5; formed C1–C3, C2–H5
barrier: 21 ± 1 kcal/mol
reaction energy: -60 ± 1 kcal/mol

* * *

reactant: CC(N)(CN)/C(=[CH:1]\C)[NH2:2]
product: CC(N)(CN)C([CH2:1]C)=[NH:2]
bonds: broken N2–H3; formed C1–H3
barrier: 62 ± 1 kcal/mol
reaction energy: -6 ± 1 kcal/mol

reactant: C/C=C(/N)C(C)([NH2:1])[CH2:2]N
product: C/C=C(/N)C(C)([NH3+:1])[CH-:2]N
bonds: broken C2–H3; formed N1–H3
barrier: 74 ± 1 kcal/mol
reaction energy: 65 ± 1 kcal/mol

* * *

reactant: C/C=C(/C(C)O)[O:1][S:2]N
product: C/C=C(/C(C)O)[O-:1].[NH2+]=[S:2]
bonds: broken O1–S2
barrier: 35 ± 2 kcal/mol
reaction energy: 29 ± 2 kcal/mol

reactant: CC(O)/C(=[CH:1]/C)[O:2][S:3][NH2:4]
product: CC(O)C([CH2:1]C)=[O:2].[S:3]=[NH:4]
bonds: broken O2–S3, N4–H5; formed C1–H5
barrier: 38 ± 1 kcal/mol
reaction energy: 17 ± 2 kcal/mol

reactant: CC(O)/C(=[CH:1]/C)[O:2][S:3]N
product: C[C@@H](O)C([C@@H:1](C)[S:3]N)=[O:2]
bonds: broken O2–S3; formed C1–S3
barrier: 51 ± 2 kcal/mol
reaction energy: -21 ± 1 kcal/mol

reactant: CC(/[C:2](OSN)=[CH:1]/C)[OH:3]
product: C[C@@H]1[C@@:2](OSN)([CH2:1]C)[O:3]1
bonds: broken O3–H4; formed C1–H4, C2–O3
barrier: 62 ± 1 kcal/mol
reaction energy: 4 ± 1 kcal/mol

reactant: CC(/[C:2](OSN)=[CH:1]/C)[OH:3]
product: C[C@@H]1[C@:2](OSN)([CH2:1]C)[O:3]1
bonds: broken O3–H4; formed C1–H4, C2–O3
barrier: 62 ± 1 kcal/mol
reaction energy: 4 ± 1 kcal/mol

* * *

reactant: C=[C:1]1C(C)COC[P:2]1[OH:3]
product: C=[CH:1]C(C)COC[P:2]=[O:3]
bonds: broken C1–P2, O3–H4; formed C1–H4
barrier: 68 ± 1 kcal/mol
reaction energy: 22 ± 1 kcal/mol

reactant: C=C1C(C)CO[CH2:1][P:2]1[OH:3]
product: C=C1C(C)CO[CH:1]=[P:2]1.[OH2:3]
bonds: broken C1–H4, P2–O3; formed O3–H4
barrier: 69 ± 1 kcal/mol
reaction energy: 24 ± 1 kcal/mol

reactant: C=C1C(C)CO[CH2:1][P:2]1[OH:3]
product: C=C(C(C)CO[CH3:1])[P:2]=[O:3]
bonds: broken C1–P2, O3–H4; formed C1–H4
barrier: 72 ± 1 kcal/mol
reaction energy: 13 ± 1 kcal/mol

reactant: C=C1C(C)[CH2:1][O:2][CH2:3]P1O
product: C=C(C(C)[CH:1]=[O:2])P(O)[CH3:3]
bonds: broken C1–H4, O2–C3; formed C3–H4
barrier: 85 ± 2 kcal/mol
reaction energy: -4 ± 1 kcal/mol

* * *

reactant: F[C@H]([C@]1([N:2]=[O:1])O[C@@H]2C[C@@H]21)[SiH3:3]
product: F[C@@H]1[C@@]2(O[C@@H]3C[C@@H]32)[NH:2][O:1][SiH2:3]1
bonds: broken Si3–H4; formed O1–Si3, N2–H4
barrier: 38 ± 1 kcal/mol
reaction energy: -46 ± 1 kcal/mol

reactant: O=N[C@@:1]1([C@@H](F)[SiH3])[O:2][C@@H:3]2C[C@H:4]12
product: O=N/[C:1](C(F)[SiH3])=[CH:4]/C[CH:3]=[O:2]
bonds: broken C1–O2, C3–C4
barrier: 44 ± 2 kcal/mol
reaction energy: -32 ± 1 kcal/mol

* * *

reactant: CNC[C@]1(C)C[C@H:1]([SH:2])[SiH2:3]1
product: CNCC(C)(C[CH:1]=[S:2])[SiH3:3]
bonds: broken C1–Si3, S2–H4; formed Si3–H4
barrier: 59 ± 1 kcal/mol
reaction energy: 6 ± 1 kcal/mol

reactant: CNC[C@:1]1(C)C[C@H:2]([SH:3])[SiH2:4]1
product: CNC[C@:1]1(C)C[C@@H:2]1[SiH2:4][SH:3]
bonds: broken C1–Si4, C2–S3; formed C1–C2, S3–Si4
barrier: 68 ± 1 kcal/mol
reaction energy: -19 ± 1 kcal/mol

reactant: CNC[C@@]1(C)[SiH2][C@@H:2]([SH:3])[CH2:1]1
product: CNCC(C)([SiH2][CH:2]=[S:3])[CH3:1]
bonds: broken C1–C2, S3–H4; formed C1–H4
barrier: 71 ± 1 kcal/mol
reaction energy: -1 ± 1 kcal/mol

reactant: C[C@@]1(C[NH:1]C)C[C@H:2]([SH:3])[SiH2:4]1
product: CC1(C[CH:2]=[S:3])C[NH+:1](C)[SiH-:4]1.[H:5][H:6]
bonds: broken C2–Si4, S3–H5, Si4–H6; formed N1–Si4, H5–H6
barrier: 79 ± 1 kcal/mol
reaction energy: 44 ± 1 kcal/mol

* * *

reactant: CSC[C@:1]1([NH2:2])CC[C@H](C)C[O:3]1
product: CSC[C:1](CCC(C)C[OH:3])=[NH:2]
bonds: broken C1–O3, N2–H4; formed O3–H4
barrier: 54 ± 1 kcal/mol
reaction energy: 9 ± 1 kcal/mol

reactant: CS[CH2:1][C@@:2]1([NH2:3])CC[C@@H](C)CO1
product: CS/[CH:1]=[C:2]1\CCC(C)CO1.[NH3:3]
bonds: broken C1–H4, C2–N3; formed N3–H4
barrier: 71 ± 1 kcal/mol
reaction energy: 20 ± 1 kcal/mol

reactant: CSC[C@:1]1([NH2:2])OC[C@H](C)C[CH2:3]1
product: CSC[C:1](OCC(C)C[CH3:3])=[NH:2]
bonds: broken C1–C3, N2–H4; formed C3–H4
barrier: 95 ± 1 kcal/mol
reaction energy: 6 ± 1 kcal/mol

reactant: CS[CH2:1][C@:2]1(N)OC[C@H](C)C[CH2:3]1
product: CS/[CH:1]=[C:2](\N)OCC(C)C[CH3:3]
bonds: broken C1–H4, C2–C3; formed C3–H4
barrier: 100 ± 1 kcal/mol
reaction energy: 18 ± 1 kcal/mol

* * *

reactant: CCOC(O[CH2:2]C)=[C:1]=S
product: CCOC(/[O+]=[CH:2]/C)=[CH:1]\[S-]
bonds: broken C2–H3; formed C1–H3
barrier: 34 ± 1 kcal/mol
reaction energy: 20 ± 2 kcal/mol

reactant: CCOC(=[C:1]=S)[O:2][CH2:3][CH3:4]
product: CCOC([CH:1]=S)=[O:2].[CH2:3]=[CH2:4]
bonds: broken O2–C3, C4–H5; formed C1–H5
barrier: 36 ± 1 kcal/mol
reaction energy: -16 ± 1 kcal/mol

reactant: CCO[C:1](=C=[S:2])[O:3][CH2:4]C
product: CCO[C:1]#C[SH:2].C[CH:4]=[O:3]
bonds: broken C1–O3, C4–H5; formed S2–H5
barrier: 50 ± 1 kcal/mol
reaction energy: 20 ± 1 kcal/mol

* * *

reactant: C=C(Cl)[C@]1(C)N[C@H:1]([NH2:2])[C:3]1=C
product: C=C(Cl)C(C)(N[CH:1]=[NH:2])[CH:3]=C
bonds: broken C1–C3, N2–H4; formed C3–H4
barrier: 60 ± 1 kcal/mol
reaction energy: -9 ± 1 kcal/mol

* * *

reactant: BNC[C@@H](O[CH3:1])[C@@H](O)[C:2](C)=[CH2:3]
product: BNC[C@H]1O[CH2:1][C:2](C)([CH3:3])[C@@H]1O
bonds: broken C1–H4; formed C1–C2, C3–H4
barrier: 96 ± 1 kcal/mol
reaction energy: -20 ± 1 kcal/mol

* * *

reactant: CS[C@:1]12[CH2:2][C@H:3]1[O:4]2
product: CS[C:1](=[CH2:2])[CH:3]=[O:4]
bonds: broken C1–O4, C2–C3
barrier: 14 ± 1 kcal/mol
reaction energy: -56 ± 1 kcal/mol

reactant: CS[C@:1]12[CH2:2][C@H:3]1[O:4]2
product: CS[C:1]([CH:3]=[CH2:2])=[O:4]
bonds: broken C1–C2, C3–O4
barrier: 20 ± 1 kcal/mol
reaction energy: -66 ± 1 kcal/mol